[R]N1C(=O)CC(=O)NC1=O ([1,3] hydrogen shift): calculated barriers against R (electronic energies, gas phase; closed-shell steps only; lowest routes found; ±3 kJ/mol)

R = formyl: O=CN1C(=O)CC(=O)NC1=O → O=Cn1c(=O)cc(O)[nH]c1=O

| R | barrier (kJ/mol) | reaction energy (kJ/mol) |
|---|---|---|
| hydroxy | 269 | 32 |
| ethynyl | 272 | 35 |
| hydroxymethyl | 272 | 35 |
| chloro | 272 | 35 |
| bromo | 272 | 36 |
| amino | 273 | 35 |
| chloromethyl | 273 | 36 |
| methoxycarbonyl | 273 | 37 |
| methoxy | 273 | 38 |
| fluoromethyl | 273 | 36 |
| dimethylamino | 273 | 39 |
| acetoxy | 273 | 39 |
| formyl | 273 | 36 |
| H | 273 | 39 |
| dimethylphosphino | 274 | 39 |
| methyl | 274 | 38 |
| trifluoromethoxy | 274 | 37 |
| ethyl | 275 | 39 |
| difluoromethyl | 275 | 33 |
| methylthio | 275 | 39 |
| carboxy | 277 | 41 |
| methoxymethyl | 277 | 38 |
| trifluoromethyl | 279 | 39 |